[1,3] hydrogen shift, calculated reaction energy and barrier (gas phase, no zero-point energy; closed-shell steps only; machine-learned potential)

reaction energy, barrier in kcal/mol
NCC(N)/C=C\O>>NCC(N)CC=O  -4.0 ± 0.5  69.8 ± 0.5
CN/C(=C/N)P(C)ON>>C/N=C(/CN)P(C)ON  +1.2 ± 0.6  71.9 ± 0.7
COC(=O)C/C=C/COS(C)(=O)=O>>C=S(=O)(O)OC/C=C/CC(=O)OC  +48.9 ± 0.9  70.0 ± 0.9
CCC(=O)C(=O)C(=O)Cl>>C/C=C(\O)C(=O)C(=O)Cl  -0.8 ± 0.6  75.8 ± 0.6
CC(C)(N)C1=NCC=CO1>>CC(C)(N)C1N=CC=CO1  +2.0 ± 0.7  87.2 ± 0.7
C#C/C(=C\C)C(C)(C)C(C)=S>>C#C/C(=C\C)C(C)(C)C(=C)S  +3.6 ± 0.8  58.9 ± 0.8
CN(C)C1(N)N=C(Cl)C(=O)[SiH2]1>>C[NH+](C)C1(N)N=C(Cl)C([O-])=[SiH]1  +18.9 ± 0.8  43.3 ± 0.8
C=C1CN(C(C)N)CC1=O>>C=C1CN(C(C)N)C=C1O  +8.1 ± 0.7  77.9 ± 0.7
N=C(Cl)C1ONCC1=O>>N/C(Cl)=C1/ONCC1=O  -0.9 ± 0.6  62.2 ± 0.6
CP(C)(=O)C/C=C/CBr>>CP(C)(O)=C/C=C/CBr  +29.6 ± 0.6  55.4 ± 0.6
C=CC(=S)C(=C)O>>C=CC(=S)C(C)=O  -4.8 ± 0.5  64.3 ± 0.5
CCC#CC(N)C(=O)CO>>CCC#CC(N)/C(O)=C\O  +10.8 ± 0.7  73.0 ± 0.7
C/C=C/CN[N+](=O)[O-]>>C/C=C/C/N=[N+](\[O-])O  +8.3 ± 0.6  38.9 ± 0.6
CNC(=N)OO>>C/N=C(/N)OO  +6.2 ± 0.4  53.0 ± 0.4
C/N=C(\CO)C(N)CN>>CN/C(CO)=C(/N)CN  +5.0 ± 0.6  68.4 ± 0.7
C=C=C(Cl)/C(O)=C/C>>C=C=C(Cl)C(=O)CC  -9.3 ± 0.6  64.3 ± 0.6
COP(=O)(C/C=C\CN)OC>>COP(O)(=C/C=C\CN)OC  +37.5 ± 0.8  63.4 ± 0.8
C=C(ON)C(C)(N)S>>C=C(ON)C(C)([NH3+])[S-]  +18.9 ± 0.6  30.2 ± 0.6
C/C=C/COS(=O)(=O)O>>C/C=C/C[OH+]S(=O)(=O)[O-]  +13.7 ± 0.6  37.0 ± 0.6
N=C1[C@@H](Br)CCC[C@H]1Cl>>NC1=C(Cl)CCCC1Br  -5.3 ± 0.6  70.8 ± 0.6
CP(C)(=O)C/C=C\CC(N)=O>>CP(C)(=O)C/C=C\CC(=N)O  +15.4 ± 0.8  52.9 ± 0.8
O=S(=O)(O)OC/C=C/CCl>>O=S(=O)([O-])[OH+]C/C=C/CCl  +14.1 ± 0.7  37.5 ± 0.7
C/C=C\CP(C)(C)=O>>C=P(C)(O)C/C=C\C  +36.8 ± 0.6  57.5 ± 0.6
CC(F)[Si]1(O)NN1>>C[C@H](F)[Si@]1([O-])N[NH2+]1  +6.4 ± 0.5  41.8 ± 0.5
COC(C)(Cl)/C(=C\N)PC>>COC(C)(Cl)/C(CN)=P/C  +8.3 ± 0.7  63.9 ± 0.7